Computed reactions, easiest found (gas phase, no zero-point energy; reactants and products apart; machine-learned potential, ±3 kJ/mol)

# BO.OCc1ccco1

| product | reaction energy (kJ/mol) | barrier (kJ/mol) |
|---|---|---|
| BOCc1ccco1.O | -5 | 48 |
| OBC1CC=C(CO)O1 | -66 | 102 |
| OBC1(CO)CC=CO1 | -65 | 105 |
| OBC1(CO)C=CCO1 | -55 | 133 |
| OB[C@@H]1C=C[C@@H](CO)O1 | -47 | 136 |
| BOC1(CO)C=CCO1 | 0 | 200 |
| BOC1CC=C(CO)O1 | -12 | 224 |
| BO[C@@H]1C=C[C@@H](CO)O1 | -3 | 229 |